Easiest reactions found, calculated (gas phase, electronic energies; relative to separate molecules; ±0.7 kcal/mol)

reaction, barrier, reaction energy (kcal/mol)
C=C=CO.NSC1=NCS1>>C=C[C@@H](O)[C@]1(SN)N=CS1  36.5  -36.2